Computed reactions, easiest found (electronic energies, gas phase; products apart; closed-shell steps only)

# CC[C@@]1(N)[C@H](C)[C@H]1F

| product | barrier (kJ/mol) | reaction energy (kJ/mol) |
|---|---|---|
| CCC(=N)C(C)CF | 285 ± 2 | -61 ± 2 |
| CC[C@]1([NH3+])[C-](F)[C@H]1C | 297 ± 2 | 290 ± 2 |
| C/C=C1/[C@H](C)[C@H]1F.N | 342 ± 3 | 113 ± 2 |

# OCC1OCCO1

| product | barrier (kJ/mol) | reaction energy (kJ/mol) |
|---|---|---|
| O/C=C/OCCO | 297 ± 1 | 67 ± 1 |
| OC1COCCO1 | 329 ± 1 | -12 ± 1 |
| C=C1OCCO1.O | 354 ± 1 | 31 ± 1 |
| C=COC(O)CO | 358 ± 1 | 22 ± 1 |
| O=CCOCCO | 369 ± 8 | 28 ± 1 |

# O=C=C(O)C1CC1=O

| product | barrier (kJ/mol) | reaction energy (kJ/mol) |
|---|---|---|
| C=C1C=C(O)C(=O)O1 | 43 ± 1 | -274 ± 1 |
| O=C1CC=C(O)C1=O | 108 ± 1 | -243 ± 1 |
| C=CC(O)=C=O.[C-]#[O+] | 156 ± 1 | -94 ± 1 |
| CC1C(=O)C(=O)C1=O | 218 ± 1 | -143 ± 1 |

# CCC1(CO)OCN1C(=O)F

| product | barrier (kJ/mol) | reaction energy (kJ/mol) |
|---|---|---|
| C=NC(=O)F.CCC(=O)CO | 188 ± 3 | 37 ± 3 |
| C=O.CC/C(CO)=N/C(=O)F | 212 ± 3 | 56 ± 3 |
| C=O.CC/C(CO)=N\C(=O)F | 212 ± 3 | 52 ± 3 |
| C/C=C(\CO)OC/N=C(/O)F | 227 ± 3 | 72 ± 3 |
| CC/C(=C\O)OC/N=C(/O)F | 240 ± 3 | 76 ± 3 |

# C=C[C@@](O)(F)[C@@H](C)C(C)=N

| product | barrier (kJ/mol) | reaction energy (kJ/mol) |
|---|---|---|
| C=CC(=O)C(C)C(C)=N.F | 137 ± 3 | 49 ± 3 |
| C=CC(O)(F)/C(C)=C(/C)N | 243 ± 3 | 35 ± 3 |
| CC1=C(C)C(O)(F)CCN1 | 325 ± 3 | -47 ± 3 |
| C=C.CC(=N)C(C)C(=O)F | 382 ± 3 | 51 ± 3 |

# C=C(N)CN(C)OCC

| product | barrier (kJ/mol) | reaction energy (kJ/mol) |
|---|---|---|
| CCON(C)CC(C)=N | 278 ± 3 | -9 ± 3 |